Isomers by computed energy, kcal/mol (gas phase, electronic energies; best shapes found; ±0.5 kcal/mol)

O=C=NCCCO < NCC1COC1=O < O=C1NCC1CO < NCC(=C=O)CO < OCC1CN=C1O < O=CN1CC1CO
0.0, 5.8, 6.0, 21.3, 23.4, 25.4